Easiest reactions found, calculated (gas phase, electronic energies; relative to separate molecules; products in contact; machine-learned potential)

Start: C[C@@H]1[C@H]2O[C]N12.N=C1OC1=C=O

| product | barrier (kcal/mol) | reaction energy (kcal/mol) |
|---|---|---|
| C[C@@H]1[C@H]2OC=[N+]12.N#CC([O-])=C=O | 3 ± 1 | -34 ± 2 |